Addition, calculated (gas phase, electronic energies; relative to separate molecules; closed-shell steps only)

(barrier; kJ/mol)
- N#CC1=CCO1.OP1N2OCSN21 → N#C[C@@H]1OC[C@H]1OP1N2OCSN21: 230 ± 4
- C#CC(=C)NC.S=CC(S)SS → C#C[C@@](C)(NC)S[C@@H](C=S)SS: 38 ± 4
- C/C(CO)=N\P.CC1=CC1(O)S → CC1=C[C@@]1(O)SN(P)[C@H](C)CO: 321 ± 4
- C[SiH2]C(O)O.N#CC([SiH3])Br → C[SiH2][C@@H](O)OC(=N)[C@@H]([SiH3])Br: 206 ± 3
- O=C1SNC1=S.SC1=CC=CC1 → O=C1SN[C@@H]1S[C@@H]1C=CC(S)=C1: 100 ± 4
- C/C=N\COO.N#CN1C2CN21 → C=CN(COO)C(=N)N1C2CN21: 160 ± 4
- C[C@@H]1[NH2+][BH2-][C@H]1F.S/C=N/C=C\Cl → F[C@@H]1[BH2-][NH2+][C@H]1C[C@H](S)/N=C\CCl: 243 ± 4
- CC(P)=C1CC1.O=C=C1NC1P → CC(=P)C1([C@@]2(C=O)N[C@@H]2P)CC1: 130 ± 9
- C=CC(C)(O)S.O=CC(O)O → C[C@@H](OC=C(O)O)[C@](C)(O)S: 147 ± 3
- CC1=CC=CC1.FC1C=CS1 → CC1=C[C@@H]([C@H]2C=C(F)S2)CC1: 154 ± 3
- C/C=C/N1CC1.OCC1CCS1 → CC[C@@H](OC[C@H]1CCS1)N1CC1: 226 ± 4
- CBSC.[C-]#[N+]C(=S)SC → [CH]/N=C(/SC)SB(C)SC: 61 ± 3
- C#CC(=C)NC.S=CC(S)SS → C=C(NC)C(=C)SC(C=S)SS: 219 ± 9
- C/C=C/N1CC1.OCC1CCS1 → CC[C@@H](OC[C@@H]1CCS1)N1CC1: 239 ± 4
- COPN.NCC1=NC1=O → COP(N)OC1=C(CN)N1: 180 ± 9